Lowest calculated barriers found (gas phase, no zero-point energy; machine-learned potential)

C=C(C#CBC)SCl

| product | barrier (eV) | reaction energy (eV) | kind |
|---|---|---|---|
| CBC#CC(=S)CCl | 2.20 ± 0.09 | -0.23 ± 0.02 | [1,3] shift of a group |
| C=[BH-]C#C/C(C)=[S+]\Cl | 2.51 ± 0.02 | 1.34 ± 0.09 | [1,6] hydrogen shift |
| CB=C=C=C(C)SCl | 2.57 ± 0.02 | 0.45 ± 0.02 | [1,5] hydrogen shift |